Computed activation energies (gas phase, no zero-point energy)

C[C:1]1([Br:2])C[CH2:3]N=N1>>C[C:1]1=NN=[CH:3]C1.[BrH:2]
broken C1-Br2, C3-H4; formed Br2-H4
barrier 38.3 ± 0.5 kcal/mol

C1C[C:2]([CH3:1])([Br:3])N=N1>>C1C[C:2](=[CH2:1])N=N1.[BrH:3]
broken C1-H4, C2-Br3; formed Br3-H4
barrier 48.3 ± 0.5 kcal/mol

C[C:1]1([Br:2])N=NC[CH2:3]1>>C[C:1]1=[CH:3]CN=N1.[BrH:2]
broken C1-Br2, C3-H4; formed Br2-H4
barrier 49.6 ± 0.5 kcal/mol

C[C:1]1([Br:2])N=NC[CH2:3]1>>C[C@H:1]1N=NC[C@H:3]1[Br:2]
broken C1-Br2, C3-H4; formed C1-H4, Br2-C3
barrier 67.8 ± 0.5 kcal/mol

C1C[C:2]([CH3:1])([Br:3])N=N1>>C1C[CH:2]([CH2:1][Br:3])N=N1
broken C1-H4, C2-Br3; formed C1-Br3, C2-H4
barrier 70.2 ± 0.5 kcal/mol

Br[C:2]1([CH3:1])C[CH2:3]N=N1>>Br[C:2]1=NN=[CH:3]C1.[CH4:1]
broken C1-C2, C3-H4; formed C1-H4
barrier 80.4 ± 0.5 kcal/mol

CCC[C:1]#C[CH:2]1C[SiH2:3]1>>CCC[C:1]1=C=[CH:2]C[SiH2:3]1
broken C2-Si3; formed C1-Si3
barrier 35.4 ± 0.6 kcal/mol

CCC[C:1]#C[CH:2]1[SiH2][CH2:3]1>>CCC[C:1]1=C=[CH:2][SiH2][CH2:3]1
broken C2-C3; formed C1-C3
barrier 49.1 ± 2.1 kcal/mol

CC[CH2:1]C#C[CH:2]1C[SiH2:3]1>>CC[CH:1]=C=C=[CH:2]C[SiH3:3]
broken C1-H4, C2-Si3; formed Si3-H4
barrier 51.8 ± 0.6 kcal/mol

CCC[C:1]#[C:2]C1C[SiH2:3]1>>CCC/[CH:1]=[C:2]1\[C@@H]2C[Si@@H:3]21
broken Si3-H4; formed C1-H4, C2-Si3
barrier 51.9 ± 0.6 kcal/mol